Calculated reactions, lowest barriers found (electronic energies, gas phase; relative to separate molecules; products apart, ions in contact; from a machine-learned potential)

From O=C(O)CO.O=CO
  O=C(CO)OC(O)O   ΔE = +0.2 ± 0.3 kcal/mol, activation energy 13.8 ± 0.3 kcal/mol  (addition)
  O=COC(O)(O)CO   ΔE = +2.2 ± 0.3 kcal/mol, activation energy 15.1 ± 0.4 kcal/mol  (addition)
  O=C(O)COC(O)O   ΔE = 0.0 ± 0.3 kcal/mol, activation energy 41.3 ± 0.4 kcal/mol  (addition)
  O.O=COCC(=O)O   ΔE = -0.1 ± 0.3 kcal/mol, activation energy 47.0 ± 0.3 kcal/mol
  O.O=COC(=O)CO   ΔE = +13.3 ± 0.3 kcal/mol, activation energy 47.0 ± 0.4 kcal/mol
  O/C=C(/O)OC(O)O   ΔE = +28.4 ± 0.3 kcal/mol, activation energy 47.4 ± 0.3 kcal/mol  (addition)
  OCC(O)(O)O.[C-]#[O+]   ΔE = +9.5 ± 0.3 kcal/mol, activation energy 54.9 ± 0.3 kcal/mol
  O.O=CC(O)C(=O)O   ΔE = +8.5 ± 0.3 kcal/mol, activation energy 78.6 ± 0.4 kcal/mol

From COCC(=O)O.O=CO
  COCC(O)(O)OC=O   ΔE = +0.6 ± 0.4 kcal/mol, activation energy 15.0 ± 0.4 kcal/mol  (addition)
  COCC(=O)OC(O)O   ΔE = +1.4 ± 0.4 kcal/mol, activation energy 37.8 ± 0.4 kcal/mol  (addition)
  CO/C=C(/O)OC(O)O   ΔE = +25.7 ± 0.4 kcal/mol, activation energy 45.5 ± 0.4 kcal/mol  (addition)

From C#[N+][O-].NCCC(=O)O
  NCCC(=O)O/C=N\O   ΔE = -22.4 ± 0.6 kcal/mol, activation energy 11.3 ± 0.6 kcal/mol  (addition)
  O=C(O)CCN/C=N\O   ΔE = -33.2 ± 0.6 kcal/mol, activation energy 16.0 ± 0.6 kcal/mol  (addition)
  NCCC1(O)OC=NO1   ΔE = -23.2 ± 0.6 kcal/mol, activation energy 23.1 ± 0.6 kcal/mol  ([3+2] cycloaddition)
  NCCC(=O)O/N=C\O   ΔE = -31.9 ± 0.6 kcal/mol, activation energy 41.0 ± 0.6 kcal/mol
  C#N.O=C(O)CC[NH2+][O-]   ΔE = +0.9 ± 0.6 kcal/mol, activation energy 52.7 ± 0.6 kcal/mol  (substitution at oxygen)
  NCCC(=O)OCN=O   ΔE = -7.8 ± 0.6 kcal/mol, activation energy 55.6 ± 0.7 kcal/mol  (addition)

From C#[N+][O-].O=C(O)CS
  OC1(CS)OC=NO1   ΔE = -26.5 ± 0.6 kcal/mol, activation energy 21.0 ± 0.6 kcal/mol  ([3+2] cycloaddition)
  O=C(CS)O/C=[NH+]/[O-]   ΔE = -5.9 ± 0.6 kcal/mol, activation energy 40.1 ± 0.6 kcal/mol  (addition)
  O=C(CS)O/N=C\O   ΔE = -28.9 ± 0.6 kcal/mol, activation energy 40.5 ± 0.6 kcal/mol
  O=NCOC(=O)CS   ΔE = -8.5 ± 0.6 kcal/mol, activation energy 54.2 ± 0.6 kcal/mol  (addition)

From C#[N+][O-].O=C(O)CC(F)(F)F
  O=C(CC(F)(F)F)O/C=N\O   ΔE = -22.4 ± 0.8 kcal/mol, activation energy 9.9 ± 0.8 kcal/mol  (addition)

From C#[N+][O-].O=C(O)Cc1cccs1
  OC1(Cc2cccs2)OC=NO1   ΔE = -27.0 ± 0.8 kcal/mol, activation energy 20.5 ± 0.8 kcal/mol  ([3+2] cycloaddition)
  C#N.O=C(O)CC1=CC=CS1=O   ΔE = -13.5 ± 0.8 kcal/mol, activation energy 54.0 ± 0.9 kcal/mol  (substitution at oxygen)
  C#N.C=C1C=CC=[S+]1.O=C=O.[OH-]   ΔE = +22.6 ± 2.2 kcal/mol, activation energy 69.3 ± 2.2 kcal/mol
  O=C(O)CC(=S)C1C=CON=C1   ΔE = -7.1 ± 0.9 kcal/mol, activation energy 82.7 ± 0.8 kcal/mol

From C#[N+][O-].O=C(O)CC(=O)O
  O=C(O)CC(=O)O/C=N\O   ΔE = -22.8 ± 0.7 kcal/mol, activation energy 29.2 ± 0.7 kcal/mol  (addition)
  C#N.O=C(O)CC1(O)OO1   ΔE = +26.8 ± 0.7 kcal/mol, activation energy 63.8 ± 0.7 kcal/mol

From C#[N+][O-].O=C(O)C[N+](=O)[O-]
  O=[N+]=CON([O-])CC(=O)O   ΔE = +22.1 ± 2.1 kcal/mol, activation energy 29.8 ± 2.1 kcal/mol  (addition)
  O=C(O)C[N+](=O)[O-].[C-]#[N+]O   ΔE = +14.7 ± 0.7 kcal/mol, activation energy 45.8 ± 0.7 kcal/mol  (hydrogen shift, carried by another molecule)